Computed reactant, transition state and product (gas phase, electronic energies; machine-learned potential, ±3 kJ/mol)

CC/C(N)=C(/C)C(O)P → CC/C(N)=C(/C)C=O.P

Start (Å)
C 0.12 -2.27 -0.96
C -1.06 -1.47 -0.40
C -0.85 0.01 -0.51
N -1.32 0.53 -1.73
C -0.19 0.82 0.35
C -0.04 2.29 0.02
C 0.52 0.41 1.60
O 0.08 -0.84 2.11
P 2.40 0.32 1.42
H 0.37 -1.94 -1.96
H -0.11 -3.33 -0.99
H 0.99 -2.13 -0.33
H -1.96 -1.72 -0.97
H -1.25 -1.76 0.63
H -1.38 1.53 -1.78
H -2.17 0.09 -2.05
H -1.01 2.76 -0.14
H 0.44 2.82 0.84
H 0.56 2.45 -0.87
H 0.35 1.19 2.35
H 0.63 -1.06 2.86
H 2.61 1.65 1.00
H 2.43 -0.20 0.11

Saddle point (Å), 170 kJ/mol above the start
C 0.17 -2.02 -1.02
C -1.12 -1.43 -0.47
C -1.12 0.07 -0.55
N -1.74 0.57 -1.64
C -0.52 0.94 0.35
C -0.57 2.42 0.08
C 0.16 0.53 1.50
O 0.29 -0.72 1.88
P 2.94 0.02 1.74
H 0.33 -1.71 -2.06
H 0.13 -3.10 -1.00
H 1.03 -1.69 -0.43
H -1.98 -1.80 -1.03
H -1.25 -1.73 0.57
H -1.74 1.55 -1.84
H -2.17 -0.05 -2.30
H -1.60 2.79 0.03
H -0.05 2.96 0.86
H -0.08 2.67 -0.86
H 0.54 1.29 2.16
H 1.23 -0.81 2.30
H 4.34 0.00 1.88
H 2.94 -0.61 0.47

Product (Å), -7 kJ/mol from the start
C 0.07 -1.95 -1.07
C -1.23 -1.38 -0.50
C -1.26 0.12 -0.60
N -1.90 0.60 -1.71
C -0.72 0.98 0.31
C -0.81 2.46 0.08
C -0.05 0.53 1.51
O 0.22 -0.63 1.83
P 3.41 -0.03 1.73
H 0.21 -1.65 -2.10
H 0.05 -3.04 -1.03
H 0.91 -1.61 -0.48
H -2.09 -1.77 -1.05
H -1.33 -1.67 0.54
H -1.80 1.56 -1.97
H -2.16 -0.04 -2.43
H -1.85 2.80 0.00
H -0.36 3.01 0.91
H -0.30 2.78 -0.83
H 0.24 1.35 2.19
H 3.07 -0.86 2.82
H 4.77 -0.40 1.72
H 3.04 -0.99 0.76

Bond lengths, start to saddle to product (Å; atoms in order): C7–P9 1.89, 2.84, 3.51; O8–H21 0.96, 1.04, 3.03; P9–H21 2.67, 1.98, 1.41